Calculated barriers (electronic energies, gas phase; relative to separate molecules; closed-shell steps only; machine-learned potential)

{"reactant": "C=CC=C.C[Si](C)(C)[SiH2]Cl", "reactions_kcal_mol": [{"product": "C[Si](C)(C)C/C=C\\C[SiH2]Cl", "barrier": 45.2, "error": 0.7}, {"product": "C/C=C/C[SiH](Cl)[Si](C)(C)C", "barrier": 47.9, "error": 0.7, "type": "addition"}]}

* * *

{"reactant": "CS(=O)(=O)[SiH2]Cl.NO", "reactions_kcal_mol": [{"product": "CS(=O)O.NO[SiH2]Cl", "barrier": -2.2, "error": 0.6}, {"product": "CS(=O)(O)(NO)[SiH2]Cl", "barrier": 53.3, "error": 0.6, "type": "addition"}]}

* * *

{"reactant": "CCC1(O)OCCC1=O", "reactions_kcal_mol": [{"product": "CCC(=O)C(=O)CCO", "barrier": 44.4, "error": 0.4}, {"product": "C/C=C1\\OCCC1=O.O", "barrier": 62.3, "error": 0.4, "type": "loss of water"}, {"product": "CCC1(O)[OH+]CC=C1[O-]", "barrier": 72.0, "error": 0.4, "type": "hydrogen shift"}, {"product": "CCOC(=O)CC.[C-]#[O+]", "barrier": 74.1, "error": 0.4, "type": "loss of carbon monoxide"}, {"product": "CC.O=C1CCOC1=O", "barrier": 86.5, "error": 0.4, "type": "loss of ethane"}]}

* * *

{"reactant": "CCN1CC(O)(Cl)C1", "reactions_kcal_mol": [{"product": "CCN1CC(=O)C1.Cl", "barrier": 35.6, "error": 0.6, "type": "loss of hydrogen chloride"}, {"product": "CCN1CC1(O)CCl", "barrier": 64.2, "error": 2.1}, {"product": "CCN(C)CC(=O)Cl", "barrier": 77.9, "error": 0.6}, {"product": "CCN1C=C(Cl)C1.O", "barrier": 83.2, "error": 0.6, "type": "loss of water"}]}

* * *

{"reactant": "C[Si](C)(C)[SiH2]Cl.O", "reactions_kcal_mol": [{"product": "C[Si](C)(C)[SiH2]O.Cl", "barrier": 26.8, "error": 0.5}, {"product": "C[Si](C)(C)[SiH](O)Cl.[H][H]", "barrier": 32.7, "error": 0.5}, {"product": "C[Si](C)(C)O.[SiH3]Cl", "barrier": 41.6, "error": 0.5}, {"product": "C[SiH](C)C.O[SiH2]Cl", "barrier": 42.0, "error": 0.5}, {"product": "C.C[Si](C)(O)[SiH2]Cl", "barrier": 49.8, "error": 0.5}]}

* * *

{"reactant": "C[C@@]1(CO)CCC[C@H](O)C1", "reactions_kcal_mol": [{"product": "CCCC(C)(CO)CC=O", "barrier": 91.8, "error": 0.4}, {"product": "CC(C)(CO)CCCC=O", "barrier": 92.8, "error": 0.4}, {"product": "C.OC[C@@]12CCC[C@]1(O)C2", "barrier": 104.4, "error": 2.0, "type": "loss of methane"}]}

* * *

{"reactant": "C=P.NC(=O)[SiH2]Cl", "reactions_kcal_mol": [{"product": "CPOC(=N)[SiH2]Cl", "barrier": 18.8, "error": 0.5, "type": "addition"}, {"product": "NC(=O)[SiH](Cl)CP", "barrier": 21.9, "error": 0.5, "type": "addition"}, {"product": "N=C(OCP)[SiH2]Cl", "barrier": 30.1, "error": 0.5, "type": "addition"}, {"product": "NC(=O)[SiH2]CPCl", "barrier": 30.6, "error": 0.5}, {"product": "CPO/C(N)=[SiH]/Cl", "barrier": 32.6, "error": 0.5, "type": "addition"}, {"product": "CPNC(=O)[SiH2]Cl", "barrier": 41.8, "error": 0.5, "type": "addition"}]}

* * *

{"reactant": "ClC[SiH2]Cl.c1cc[nH]c1", "reactions_kcal_mol": [{"product": "ClC[Si@@H](Cl)[C@@H]1C=CCN1", "barrier": 35.1, "error": 0.6, "type": "addition"}]}